[R]CC[Se](C)=O ([1,3] hydrogen shift): calculated barriers against R (electronic energies, gas phase; lowest routes found; from a machine-learned potential, ±0.5 kcal/mol)

R = 2-hydroxyethyl: C[Se](=O)CCCCO → C[Se+](O)[CH-]CCCO

barrier, kcal/mol
C[Se](=O)CCC(C)(C)C → C[Se+](O)[CH-]CC(C)(C)C: 43
C[Se](=O)CCC(F)(F)F → C[Se+](O)[CH-]CC(F)(F)F: 41
C[Se](=O)CCC(F)F → C[Se+](O)[CH-]CC(F)F: 43
C[Se](=O)CCN → C[Se+](O)[CH-]CN: 44
CCCC[Se](C)=O → CCC[CH-][Se+](C)O: 43
CSCC[Se](C)=O → CSC[CH-][Se+](C)O: 41
CP(C)CC[Se](C)=O → CP(C)C[CH-][Se+](C)O: 43
C[Se](=O)CCC1CO1 → C[Se+](O)[CH-]CC1CO1: 41
C[Se](=O)CCCF → C[Se+](O)[CH-]CCF: 45
COCCC[Se](C)=O → COCC[CH-][Se+](C)O: 43
C[Se](=O)CCC1CC1 → C[Se+](O)[CH-]CC1CC1: 43
CC[Se](C)=O → C[CH-][Se+](C)O: 44
C[Se](=O)CCCl → C[Se+](O)[CH-]CCl: 42
C[Se](=O)CCCCO → C[Se+](O)[CH-]CCCO: 44
C[Se](=O)CCBr → C[Se+](O)[CH-]CBr: 39
C[Se](=O)CCCCl → C[Se+](O)[CH-]CCCl: 43
COCC[Se](C)=O → COC[CH-][Se+](C)O: 47
CC(C)CC[Se](C)=O → CC(C)C[CH-][Se+](C)O: 44
C[Se](=O)CCF → C[Se+](O)[CH-]CF: 39